Easiest reactions found, calculated (gas phase, no zero-point energy; products apart; closed-shell steps only)

Reactions of C[C@@H]1C[C@@H](N)CN1Br
→ C[C@@]1(Br)C[C@@H](N)CN1: barrier 47.5 ± 0.6 kcal/mol, reaction energy -26.3 ± 0.6 kcal/mol
→ C[C@@H]1C[C@@H](N)[C@H](Br)N1: barrier 59.8 ± 0.6 kcal/mol, reaction energy -24.8 ± 0.6 kcal/mol
→ CC(C)N(Br)CC=N: barrier 97.6 ± 0.6 kcal/mol, reaction energy 14.0 ± 0.6 kcal/mol
→ CC(CC=N)N(C)Br: barrier 100.0 ± 0.6 kcal/mol, reaction energy 15.0 ± 0.6 kcal/mol

---

Reactions of C=C(C)/C(CC)=C1/CN1C
→ C=C1C(CC)=C(C)CN1C: barrier 37.7 ± 2.1 kcal/mol, reaction energy -41.2 ± 0.7 kcal/mol  ([1,5] shift of a group)

---

Reactions of CC(C[SiH2]N)NN
→ C[C@@H]1C[Si@@H](N)NN1.[H][H]: barrier 46.3 ± 0.5 kcal/mol, reaction energy -4.3 ± 0.5 kcal/mol  (loss of hydrogen)
→ CC(=N)C[SiH2]N.N: barrier 75.3 ± 0.5 kcal/mol, reaction energy -17.4 ± 0.5 kcal/mol  (loss of ammonia)
→ CC(C)NN.N=[SiH2]: barrier 86.3 ± 0.5 kcal/mol, reaction energy 50.8 ± 0.5 kcal/mol
→ C/C=N/N.C[SiH2]N: barrier 94.4 ± 0.5 kcal/mol, reaction energy 8.9 ± 0.5 kcal/mol
→ C[C@@H](NN)[Si@@H](C)N: barrier 96.7 ± 0.5 kcal/mol, reaction energy -7.2 ± 0.5 kcal/mol